Calculated reaction path (gas phase, no zero-point energy; ±0.5 kcal/mol)

O[SiH2]CC1(F)CO1 → C=C(F)CO[SiH2]O

14
reactant, positions in Å
O 0.3 2.0 2.1
Si 0.2 0.5 1.4
C 0.4 0.6 -0.5
C 0.1 -0.6 -1.2
F 0.7 -0.8 -2.4
C -1.2 -1.4 -1.0
O 0.1 -1.8 -0.4
H 1.1 2.4 2.2
H 1.3 -0.4 1.9
H -1.1 -0.1 1.7
H 1.5 0.9 -0.7
H -0.2 1.5 -0.9
H -1.5 -2.0 -1.9
H -1.9 -1.1 -0.3

14
transition state, 30.6 kcal/mol above the reactant
O 0.5 1.6 1.9
Si 0.2 0.1 1.2
C 0.2 0.9 -0.7
C 0.0 -0.3 -1.3
F 0.9 -0.8 -2.1
C -1.0 -1.3 -0.9
O -0.1 -1.6 0.2
H 1.5 1.8 2.1
H 1.4 -0.6 1.6
H -1.2 -0.0 1.7
H 1.1 1.5 -0.9
H -0.7 1.5 -0.6
H -1.1 -2.1 -1.5
H -1.9 -0.8 -0.6

14
product, -30.7 kcal/mol relative to the reactant
O 0.6 0.8 2.0
Si 0.0 -0.8 1.9
C -0.1 1.5 -1.6
C 0.2 0.2 -1.5
F 1.3 -0.4 -2.1
C -0.6 -0.8 -0.7
O 0.1 -1.4 0.4
H 1.5 1.0 1.7
H 0.8 -1.7 2.7
H -1.4 -0.7 2.3
H 0.6 2.1 -2.2
H -0.9 1.9 -1.1
H -0.9 -1.7 -1.4
H -1.5 -0.4 -0.4

Bond lengths, start to saddle to product (Å; atoms in order): Si2–C3 1.88, 2.05, 4.14; C4–O7 1.40, 1.95, 2.40; Si2–O7 2.94, 1.94, 1.63